Isomers, calculated energies in kcal/mol (electronic energies, gas phase; best shapes found; machine-learned potential)

isomer,energy
ClCCC1CCNC1,0
C=C(CCCl)CNC,15 ± 1
CC1(CCCl)CNC1,17 ± 1
CN1CC1(C)CCCl,23 ± 1

---

isomer,energy
COC1=C(O)C(=S)CCC1,0
SC1=C2OCOC2CCC1,2 ± 1
COC1CCC=C(S)C1=O,3 ± 1
COC1CCCC(=S)C1=O,9 ± 1
C=[O+]C1CCCC([S-])=C1O,51 ± 2

---

isomer,energy
CC(=S)N1PCOC1=O,0
C=PN(C(=O)O)C(C)=S,7 ± 1
CC1=NP(COC=O)S1,8 ± 1
C=C(S)N1PCOC1=O,14 ± 1
CC(=S)/N=P/COC=O,29 ± 1
C=C([S-])[N+]1=C(O)OCP1,38 ± 1
CC(=S)N1[P-]C[OH+]C1=O,71 ± 1

---

isomer,energy
CN1CN(N)C1=O,0
C=NCN(N)C=O,4 ± 1
C=[N+](C)/C([O-])=N/N,17 ± 1
CNCN1NC1=O,25 ± 1

---

isomer,energy
CN1CC(=O)C(=S)C1=O,0
CN1C=C(O)C(=S)C1=O,1 ± 1
CN1C(=O)C(=S)[C@@H]2O[C@@H]21,21 ± 1
C=[N+]1CC(O)=C([S-])C1=O,23 ± 1
C/N=C/C(=O)C(=S)C=O,31 ± 1

---

isomer,energy
CC#CCC(O)=[OH+],0
C/C=C1\CC(=[OH+])O1,5 ± 1
CC#CCC(=O)[OH2+],22 ± 1